Calculated reactions, lowest barriers found (electronic energies, gas phase; relative to the pair in contact; products in contact; closed-shell steps only; machine-learned potential)

reaction, reaction energy, barrier (kcal/mol)
O=C=COC(F)(F)F.[NH4+] >> N.[O+]#CCOC(F)(F)F  12 ± 1  13 ± 1
O=C=COC(F)(F)F.[NH4+] >> [NH3+]/C(O)=C\OC(F)(F)F  -7 ± 1  52 ± 1
O=C=CCl.[NH4+] >> N.[O+]#CCCl  9 ± 1  10 ± 1
O=C=CCl.[NH4+] >> [NH3+]/C(O)=C\Cl  -8 ± 1  47 ± 1
O=C=CB(O)O.[NH4+] >> N.[O+]#CCB(O)O  10 ± 1  12 ± 1
O=C=CB(O)O.[NH4+] >> [NH3+][B-](O)([OH2+])C=C=O  14 ± 1  37 ± 1
O=C=CB(O)O.[NH4+] >> [NH3+]/C(O)=C\B(O)O  -1 ± 1  49 ± 1
NC=C=O.[NH4+] >> N.[NH3+]C=C=O  -1 ± 1  1 ± 1
NC=C=O.[NH4+] >> N.NCC#[O+]  11 ± 1  15 ± 1
NC=C=O.[NH4+] >> N/C=C(\[NH3+])O  -8 ± 1  43 ± 1
COCC=C=O.[NH4+] >> COCCC#[O+].N  3 ± 1  9 ± 1
COCC=C=O.[NH4+] >> COC/C=C(\[NH3+])O  -12 ± 1  44 ± 1
O=C=CC1CO1.[NH4+] >> N.[O+]#CCC1CO1  1 ± 1  5 ± 1
O=C=COc1ccccc1.[N-]=[N+]=[N-] >> O=C=COC1=CC=C[C@H]2N=N[N-][C@@H]12  32 ± 1  42 ± 1
O=C=COc1ccccc1.[N-]=[N+]=[N-] >> N#N.O=C=COC1=CC=C[C@H]2[N-][C@@H]12  24 ± 1  72 ± 1
CC(=O)C=C=O.[BH4-] >> B.C/C([O-])=C\C=O  -11 ± 1  3 ± 1
NC=C=O.[Br-] >> O=C1CN1.[Br-]  10 ± 1  65 ± 1
NC=C=O.[Br-] >> OC1=CN1.[Br-]  45 ± 1  69 ± 1
COCC=C=O.[Br-] >> COCC#CO.[Br-]  16 ± 1  39 ± 1
COCC=C=O.[Br-] >> CBr.O=C=CC[O-]  41 ± 1  43 ± 1
O=C=CC1CCC1.[Br-] >> [CH2-]CC(C=C=O)CBr  68 ± 1  69 ± 1
O=C=CC1CCC1.[Br-] >> BrC1CCC1.C#C[O-]  44 ± 1  87 ± 1
O=C=CCc1ccccc1.[Br-] >> BrCc1ccccc1.C#C[O-]  48 ± 1  83 ± 2